Calculated reactions, lowest barriers found (gas phase, electronic energies; relative to separate molecules; machine-learned potential)

Reactant: O=C/C=C/O.c1c[nH]cn1
Product: [O-]/C=C\C(O)n1cc[nH+]c1
Barrier: 16.6 ± 0.7 kcal/mol
Reaction energy: +13.3 ± 0.7 kcal/mol

Reactant: O=C/C=C/O.c1c[nH]cn1
Product: O=C[C@H]1[C@H](O)[C@@H]2N=C[C@H]1N2
Barrier: 22.1 ± 0.7 kcal/mol
Reaction energy: +1.9 ± 0.7 kcal/mol

Reactant: O=C/C=C/O.c1c[nH]cn1
Product: O=CC(C=O)C1CN=CN1
Barrier: 31.8 ± 0.8 kcal/mol
Reaction energy: -3.8 ± 0.7 kcal/mol

Reactant: O=C/C=C/O.c1c[nH]cn1
Product: O=C[C@H]1[C@H](O)[C@@H]2C=N[C@H]1N2
Barrier: 33.6 ± 0.7 kcal/mol
Reaction energy: +2.2 ± 0.7 kcal/mol

Reactant: O=C/C=C/O.c1c[nH]cn1
Product: O/C=C/[C@H]1O[C@H]2C=N[C@@H]1N2
Barrier: 35.6 ± 0.7 kcal/mol
Reaction energy: +19.4 ± 0.7 kcal/mol

Reactant: O=C/C=C/O.c1c[nH]cn1
Product: O=CC[C@H](O)[C@H]1C=NC=N1
Barrier: 46.6 ± 0.7 kcal/mol
Reaction energy: -4.7 ± 0.7 kcal/mol

* * *

Reactant: O=C/C=C\F.c1c[nH]cn1
Product: O=C[C@H]1[C@@H](F)[C@@H]2N=C[C@H]1N2
Barrier: 23.4 ± 0.7 kcal/mol
Reaction energy: -3.6 ± 0.7 kcal/mol

Reactant: O=C/C=C\F.c1c[nH]cn1
Product: O[C@H](/C=C\F)[C@@H]1C=NC=N1
Barrier: 37.5 ± 0.7 kcal/mol
Reaction energy: +2.5 ± 0.7 kcal/mol

Reactant: O=C/C=C\F.c1c[nH]cn1
Product: O/C=C\C(F)c1c[nH]cn1
Barrier: 37.9 ± 0.7 kcal/mol
Reaction energy: -22.6 ± 0.7 kcal/mol

Reactant: O=C/C=C\F.c1c[nH]cn1
Product: OC(/C=C\F)n1ccnc1
Barrier: 38.9 ± 0.7 kcal/mol
Reaction energy: -9.8 ± 0.7 kcal/mol

Reactant: O=C/C=C\F.c1c[nH]cn1
Product: O=C=C[C@H](F)[C@@H]1CN=CN1
Barrier: 44.5 ± 0.7 kcal/mol
Reaction energy: -5.7 ± 0.7 kcal/mol

Reactant: O=C/C=C\F.c1c[nH]cn1
Product: O=CC[C@H](F)[C@H]1C=NC=N1
Barrier: 51.7 ± 0.7 kcal/mol
Reaction energy: -7.6 ± 0.7 kcal/mol

Reactant: O=C/C=C\F.c1c[nH]cn1
Product: O=C(/C=C\F)C1N=CCN1
Barrier: 52.9 ± 0.7 kcal/mol
Reaction energy: +0.7 ± 0.7 kcal/mol

* * *

Reactant: O=C/C=C\C(=O)O.c1c[nH]cn1
Product: O=C[C@H]1[C@@H](C(=O)O)[C@@H]2N=C[C@H]1N2
Barrier: 14.5 ± 0.8 kcal/mol
Reaction energy: -4.4 ± 0.8 kcal/mol

Reactant: O=C/C=C\C(=O)O.c1c[nH]cn1
Product: O=C(O)C(/C=C\[O-])n1cc[nH+]c1
Barrier: 17.2 ± 0.8 kcal/mol
Reaction energy: +9.8 ± 0.9 kcal/mol

Reactant: O=C/C=C\C(=O)O.c1c[nH]cn1
Product: O=CCC(C(=O)O)n1ccnc1
Barrier: 60.1 ± 0.9 kcal/mol
Reaction energy: -17.1 ± 0.8 kcal/mol

Reactant: O=C/C=C\C(=O)O.c1c[nH]cn1
Product: O=C/C(=C\C(=O)O)C1C=NCN1
Barrier: 60.2 ± 0.9 kcal/mol
Reaction energy: +3.4 ± 0.9 kcal/mol

* * *

Reactant: O=C/C=C/C=O.c1c[nH]cn1
Product: O=CC(/C=C\[O-])n1cc[nH+]c1
Barrier: 16.6 ± 0.8 kcal/mol
Reaction energy: +11.3 ± 0.8 kcal/mol

Reactant: O=C/C=C/C=O.c1c[nH]cn1
Product: O=C[C@H]1[C@H](C=O)[C@@H]2C=N[C@H]1N2
Barrier: 18.3 ± 0.8 kcal/mol
Reaction energy: -2.2 ± 0.8 kcal/mol

Reactant: O=C/C=C/C=O.c1c[nH]cn1
Product: O=CC(/C=C\O)n1ccnc1
Barrier: 34.4 ± 0.8 kcal/mol
Reaction energy: -9.0 ± 0.8 kcal/mol

Reactant: O=C/C=C/C=O.c1c[nH]cn1
Product: O=C/C=C/[C@H](O)[C@H]1C=NC=N1
Barrier: 38.3 ± 0.8 kcal/mol
Reaction energy: +3.9 ± 0.8 kcal/mol

Reactant: O=C/C=C/C=O.c1c[nH]cn1
Product: O=C/C=C/C(O)n1ccnc1
Barrier: 41.6 ± 0.8 kcal/mol
Reaction energy: -8.8 ± 0.8 kcal/mol

Reactant: O=C/C=C/C=O.c1c[nH]cn1
Product: O=CC[C@H](C=O)[C@@H]1C=NC=N1
Barrier: 47.6 ± 0.8 kcal/mol
Reaction energy: -5.7 ± 0.8 kcal/mol

Reactant: O=C/C=C/C=O.c1c[nH]cn1
Product: O=C/C=C(/C=O)C1N=CCN1
Barrier: 55.9 ± 0.8 kcal/mol
Reaction energy: +5.8 ± 0.8 kcal/mol

Reactant: O=C/C=C/C=O.c1c[nH]cn1
Product: O=C/C=C(/C=O)C1C=NCN1
Barrier: 58.1 ± 0.8 kcal/mol
Reaction energy: +5.1 ± 0.8 kcal/mol

* * *

Reactant: O=C/C=C\Cl.c1c[nH]cn1
Product: Cl[C@H]1C=CO[C@@H]2NC=N[C@H]12
Barrier: 28.0 ± 0.7 kcal/mol
Reaction energy: -13.7 ± 0.7 kcal/mol

Reactant: O=C/C=C\Cl.c1c[nH]cn1
Product: Cl[C@H]1C=CO[C@@H]2N=CN[C@H]12
Barrier: 29.4 ± 0.7 kcal/mol
Reaction energy: -9.8 ± 0.7 kcal/mol

Reactant: O=C/C=C\Cl.c1c[nH]cn1
Product: O=C[C@H]1[C@@H](Cl)[C@H]2C=N[C@@H]1N2
Barrier: 29.5 ± 0.7 kcal/mol
Reaction energy: -1.8 ± 0.7 kcal/mol

Reactant: O=C/C=C\Cl.c1c[nH]cn1
Product: Cl[C@H]1C=CO[C@H]2NC=N[C@@H]12
Barrier: 31.8 ± 0.7 kcal/mol
Reaction energy: -9.4 ± 0.7 kcal/mol

Reactant: O=C/C=C\Cl.c1c[nH]cn1
Product: O/C=C\C(Cl)c1c[nH]cn1
Barrier: 39.0 ± 0.7 kcal/mol
Reaction energy: -19.1 ± 0.7 kcal/mol

Reactant: O=C/C=C\Cl.c1c[nH]cn1
Product: O=CC[C@H](Cl)[C@@H]1C=NC=N1
Barrier: 51.1 ± 0.7 kcal/mol
Reaction energy: -9.5 ± 0.7 kcal/mol

Reactant: O=C/C=C\Cl.c1c[nH]cn1
Product: O=CC[C@H](Cl)[C@H]1C=NC=N1
Barrier: 52.2 ± 0.7 kcal/mol
Reaction energy: -9.0 ± 0.7 kcal/mol

Reactant: O=C/C=C\Cl.c1c[nH]cn1
Product: O=C[C@H](CCl)[C@H]1C=NC=N1
Barrier: 54.4 ± 0.7 kcal/mol
Reaction energy: -7.8 ± 0.7 kcal/mol

Reactant: O=C/C=C\Cl.c1c[nH]cn1
Product: O=C/C=C(\Cl)C1N=CCN1
Barrier: 56.6 ± 0.7 kcal/mol
Reaction energy: +2.6 ± 0.7 kcal/mol

Reactant: O=C/C=C\Cl.c1c[nH]cn1
Product: O=C(/C=C\Cl)C1C=NCN1
Barrier: 56.8 ± 0.7 kcal/mol
Reaction energy: +1.9 ± 0.7 kcal/mol

* * *

Reactant: CC(=O)O/C=C/C=O.c1c[nH]cn1
Product: CC(=O)O[C@H]1C=CO[C@H]2N=CN[C@@H]12
Barrier: 26.0 ± 0.9 kcal/mol
Reaction energy: -6.5 ± 0.9 kcal/mol

* * *

Reactant: C/C=C/C=O.C=CC(=C)C
Product: CC1=CC[C@H](C=O)[C@@H](C)C1
Barrier: 18.9 ± 0.4 kcal/mol
Reaction energy: -39.7 ± 0.4 kcal/mol

* * *

Reactant: C=CC(=C)C.N#CC/C=C/C=O
Product: CC1=CC[C@H](CC#N)[C@@H](C=O)C1
Barrier: 17.8 ± 0.8 kcal/mol
Reaction energy: -42.6 ± 0.8 kcal/mol